Lowest calculated barriers found (gas phase, electronic energies; reactants and products apart; closed-shell steps only; machine-learned potential)

Start: OC1=C=C(F)C=CC1

| product | barrier (kcal/mol) | reaction energy (kcal/mol) | kind |
|---|---|---|---|
| O=C1C=C(F)C=CC1 | 17.8 ± 0.6 | -49.3 ± 0.6 | [1,3] hydrogen shift |
| Oc1cccc(F)c1 | 29.7 ± 0.6 | -66.4 ± 0.6 |  |
| OC1C=C(F)C#CC1 | 86.3 ± 0.6 | 26.0 ± 0.6 | [1,5] shift of a group |

Start: CS/C=C/C(C)(C)CN

| product | barrier (kcal/mol) | reaction energy (kcal/mol) | kind |
|---|---|---|---|
| C=N.CSCC=C(C)C | 51.1 ± 0.6 | 22.6 ± 0.6 |  |
| C=C(C)CN.C=CSC | 80.2 ± 2.1 | 23.7 ± 0.6 |  |
| C=N.CS/C=C/C(C)C | 99.8 ± 0.6 | 23.7 ± 0.6 |  |

Start: CCN(/C=N/C)C(C)=C=C=O

| product | barrier (kcal/mol) | reaction energy (kcal/mol) | kind |
|---|---|---|---|
| C/N=C/N=C(\C)C=C=O.C=C | 55.1 ± 0.8 | 18.5 ± 0.8 | loss of ethylene |

Start: C[C@H]1CC[C@@](F)(Cl)OC1=O

| product | barrier (kcal/mol) | reaction energy (kcal/mol) | kind |
|---|---|---|---|
| CC(CCC(=O)F)C(=O)Cl | 32.0 ± 0.7 | -5.3 ± 0.7 |  |
| CC1CC=C(Cl)OC1=O.F | 59.8 ± 0.7 | 17.9 ± 0.7 | loss of hydrogen fluoride |
| CC1=C(O)OC(F)(Cl)CC1 | 74.2 ± 0.7 | 15.4 ± 0.7 | [1,3] hydrogen shift |
| CC(C/C=C(\F)Cl)C(=O)O | 77.6 ± 0.7 | 13.3 ± 0.7 |  |
| CC(C/C=C(/F)Cl)C(=O)O | 78.3 ± 0.7 | 13.7 ± 0.7 |  |
| C=CC(F)(Cl)O/C(O)=C\C | 87.3 ± 0.7 | 44.1 ± 0.7 |  |

Start: O=C1CC=C=C(C(F)Cl)S1

| product | barrier (kcal/mol) | reaction energy (kcal/mol) | kind |
|---|---|---|---|
| C=CC#CC(F)Cl.O=C=S | 34.7 ± 0.7 | -6.8 ± 0.7 | retro-[4+2] cycloaddition |
| C#CC(=S)C(F)Cl.C=C=O | 51.9 ± 0.7 | 31.3 ± 0.7 | retro-[4+2] cycloaddition |
| O=C1SC([C@H](F)Cl)=C2C[C@H]12 | 55.0 ± 2.1 | 2.4 ± 0.7 |  |
| O=C=CC=C=C(S)C(F)Cl | 62.7 ± 0.7 | 5.9 ± 0.7 |  |
| OC12CC=C1/C(=C(/F)Cl)S2 | 78.3 ± 0.8 | 29.0 ± 0.7 |  |

Start: C=C=C(C)C(C)(N)CF

| product | barrier (kcal/mol) | reaction energy (kcal/mol) | kind |
|---|---|---|---|
| C=C[C@]1(C)N[C@]1(C)CF | 58.3 ± 2.1 | -1.1 ± 0.6 |  |
| C=C(N)CF.CC#CC | 61.8 ± 0.6 | 18.4 ± 0.6 |  |
| C=C=C(C)C(N)(F)CC | 72.9 ± 0.6 | -8.8 ± 0.6 |  |
| C=C=CC.CC(=N)CF | 93.2 ± 0.6 | 19.2 ± 0.6 |  |

Start: C=C1NCC(CC)=C1C

| product | barrier (kcal/mol) | reaction energy (kcal/mol) | kind |
|---|---|---|---|
| CCC1=C(C)C(C)=NC1 | 64.3 ± 0.6 | -8.2 ± 0.6 | [1,3] hydrogen shift |

Start: CCO/C(C)=C/OC(=O)CC

| product | barrier (kcal/mol) | reaction energy (kcal/mol) | kind |
|---|---|---|---|
| C=C.CCC(=O)OCC(C)=O | 48.7 ± 0.5 | 6.8 ± 0.5 | loss of ethylene |
| C=C.CCC(=O)O/C=C(\C)O | 71.2 ± 0.4 | 19.1 ± 0.4 | loss of ethylene |
| CC=C=O.CCO/C(C)=C/O | 79.3 ± 0.4 | 41.8 ± 0.4 |  |
| C/C=C\OC(=O)CC.CC=O | 104.8 ± 0.5 | 7.3 ± 0.4 | loss of acetaldehyde |

Start: NC1CC=C(F)OO1

| product | barrier (kcal/mol) | reaction energy (kcal/mol) | kind |
|---|---|---|---|
| C=CC(=O)F.NC=O | 7.0 ± 0.6 | -68.6 ± 0.6 | retro-[4+2] cycloaddition |

Start: OCC=C1CCC1

| product | barrier (kcal/mol) | reaction energy (kcal/mol) | kind |
|---|---|---|---|
| O=CCC1CCC1 | 72.7 ± 0.3 | -12.1 ± 0.3 |  |
| C1CC(C2CO2)C1 | 73.8 ± 0.3 | 9.2 ± 0.3 |  |
| C=C=C1CCC1.O | 80.6 ± 0.3 | 22.8 ± 0.3 | loss of water |
| C=C1CCC1.C=O | 82.5 ± 0.3 | 20.0 ± 0.3 | loss of formaldehyde |

Start: C#CO[SiH2]C.C=C(N)PC=O

| product | barrier (kcal/mol) | reaction energy (kcal/mol) | kind |
|---|---|---|---|
| C[SiH2]O/C=C/CC(=N)PC=O | 30.8 ± 0.9 | -46.6 ± 0.8 | addition |
| C#CO[SiH](C)OCPC(=C)N | 33.0 ± 0.8 | -49.1 ± 0.8 | addition |
| C=C(CC(=N)PC=O)O[SiH2]C | 37.2 ± 0.8 | -49.8 ± 0.8 | addition |

Start: C=C1C[C@H](C)[SiH2]O[C@@H]1C

| product | barrier (kcal/mol) | reaction energy (kcal/mol) | kind |
|---|---|---|---|
| C=C[SiH2]OC(C)C(=C)C | 55.8 ± 0.7 | 17.1 ± 0.6 |  |
| C/C=C(/C)CC(C)[SiH]=O | 58.6 ± 0.6 | 14.8 ± 0.6 |  |
| C=CC(=C)CC(C)[SiH2]O | 68.5 ± 0.6 | 8.0 ± 0.6 |  |